[1,4] hydrogen shift: 10 computed examples (gas phase, electronic energies; from a machine-learned potential)

barrier, reaction energy in kcal/mol
C=C(O)C(=N)C1CC1>>C=C([O-])C(=[NH2+])C1CC1  19 ± 1  18 ± 1
C=C(N)OS>>CC(=[NH2+])O[S-]  21 ± 1  -10 ± 1
C=C=C(O)C(=C)N(C)CC=O>>C=C=C([O-])/C(C)=[N+](\C)CC=O  36 ± 1  17 ± 1
CC(CS)C(F)=C=S>>CC(C=[SH+])/C(F)=C/[S-]  40 ± 2  32 ± 2
C=C=C(O)C(=C)N(C)CC=O>>C=C=C(O)/C(C)=[N+](C)/C=C/[O-]  44 ± 1  14 ± 1
CO/C(N)=C(/C)N(C)[SiH3]>>COC(N)/C(C)=[N+](/C)[SiH2-]  46 ± 1  25 ± 1
CSC(=S)Cl>>C=[S+][C-](S)Cl  51 ± 1  44 ± 1
B/C(=C/C)OC>>[BH3-]/C(=C/C)[O+]=C  54 ± 1  49 ± 1
C/C=C(/N)C#CC(F)=S>>C=CC(=[NH2+])C=C=C(F)[S-]  54 ± 1  14 ± 1
CCCN=C=C=CBr>>CC/C=N\[C]/C=C/Br  55 ± 1  6 ± 1